C=C/C=C\C=O with 6 partners: lowest calculated barriers found (electronic energies, gas phase; relative to separate molecules)

barrier and reaction energy in kcal/mol
ozone → O=C/C=C\C1COOO1   4.4 ± 0.7   -51.8 ± 0.8
formonitrile oxide → O=C/C=C\C1CC=NO1   11.3 ± 0.6   -42.0 ± 0.6
cyclopentadiene → O=C/C=C\[C@H]1C[C@@H]2C=C[C@H]1C2   15.8 ± 0.4   -24.5 ± 0.5
water → O/C=C\C=C/CO   23.1 ± 0.3   -3.5 ± 0.3
1-methoxybutadiene → C=C[C@H]1[C@H](C=O)C=CC[C@@H]1OC   29.8 ± 0.5   -34.0 ± 0.5
formic acid → C=C[C@H]1C=CO[C@H](O)O1   34.1 ± 0.5   0.8 ± 0.4